Reactions found by calculation (electronic energies, gas phase; reactants and products apart; ±0.8 kcal/mol)

CC(=O)C(C)[SH:1].CC(CP)[CH:2]=[O:3]>>CC(=O)[C@@H](C)[S:1][C@@H:2]([C@H](C)CP)[OH:3]
broken S1-H4; formed S1-C2, H4-O3
barrier 37.2 kcal/mol, ΔE = -12.8 kcal/mol

CC(C=O)C[PH2:3].CC(S)[C:1](C)=[O:2]>>C[C@@H](C=O)C[PH:3][C@@:1](C)([C@H](C)S)[OH:2]
broken P3-H4; formed C1-P3, O2-H4
barrier 42.0 kcal/mol, ΔE = -5.7 kcal/mol

CC(C=O)C[PH2:3].CC(S)[C:1](C)=[O:2]>>C[C@@H](C=O)C[PH:3][O:2][C@H:1](C)[C@@H](C)S
broken P3-H4; formed C1-H4, O2-P3
barrier 62.1 kcal/mol, ΔE = -17.2 kcal/mol

CC(C=O)C[PH2:3].CC(S)[C:2](=O)[CH3:1]>>CC(C=O)C[PH:3][CH3:1].CC(S)[CH:2]=O
broken C1-C2, P3-H4; formed C1-P3, C2-H4
barrier 93.2 kcal/mol, ΔE = 2.7 kcal/mol